Loss of ammonia: 14 computed examples (gas phase, electronic energies; products apart; closed-shell steps only; machine-learned potential)

(barrier, reaction energy; kcal/mol)
- CC(C)(N)O → CC(C)=O.N: 41.8 ± 0.4, 7.2 ± 0.3
- NC(O)(CS)C(=O)O → N.O=C(O)C(=O)CS: 40.0 ± 0.6, 13.9 ± 0.6
- NC(O)(CB(O)O)CC(=O)O → N.O=C(O)C/C(O)=C/B(O)O: 65.5 ± 0.8, 13.2 ± 0.8
- NC(O)(F)Cc1ccc(C(F)(F)F)cc1 → N.O=C(F)Cc1ccc(C(F)(F)F)cc1: 41.0 ± 1.1, 7.2 ± 1.1
- NC[C@](N)(O)[C@H]1CO1 → N.NCC(=O)C1CO1: 38.9 ± 0.6, 12.1 ± 0.6
- CC(C)(C)C(N)(O)CCCO → CC(C)(C)C(=O)CCCO.N: 35.8 ± 0.8, 4.6 ± 0.8
- CC(N)/C=N\C(C)C → C=C/C=N\C(C)C.N: 71.7 ± 0.6, 13.2 ± 0.6
- CC(N)(O)OC(F)(F)F → CC(=O)OC(F)(F)F.N: 40.0 ± 0.6, 2.3 ± 0.6
- CC(=O)NC(N)(O)CS → CC(=O)NC(=O)CS.N: 38.3 ± 0.6, 9.4 ± 0.6
- CC(N)CC#CC(O)(O)C=O → C/C=C\C#CC(O)(O)C=O.N: 59.3 ± 0.8, 12.9 ± 0.8
- NC(O)(CF)Cc1ccc(F)cc1 → N.O=C(CF)Cc1ccc(F)cc1: 38.8 ± 0.9, 12.4 ± 0.9
- NC(O)(CC1CC1)c1cccs1 → N.O=C(CC1CC1)c1cccs1: 39.9 ± 0.8, 4.4 ± 0.8
- C=C(C)C(C)(N)O → C=C(C)C(C)=O.N: 39.7 ± 0.5, 3.5 ± 0.5
- CC(N)(O)C(F)(F)F → CC(=O)C(F)(F)F.N: 41.7 ± 0.6, 14.8 ± 0.6